Computed reactions and their energies (electronic energies, gas phase; relative to separate molecules; from a machine-learned potential)

C#C.Oc1ccccc1

| product | reaction energy (kJ/mol) |
|---|---|
| C=CC1C=CC=CC1=O | -79 ± 2 |
| OC12C=CC(C=C1)C=C2 | -11 ± 2 |
| OC1=C[C@@H]2C=C[C@H]1C=C2 | -21 ± 2 |
| C=COc1ccccc1 | -126 ± 2 |
| C#C[C@@H]1C=C[C@@H](O)C=C1 | 57 ± 2 |

* * *

C#CC(=C)C.Oc1ccccc1

| product | reaction energy (kJ/mol) |
|---|---|
| C#C[C@]1(C)C[C@@H]2C=C[C@@]1(O)C=C2 | 24 ± 2 |
| C=C(C)C1=C[C@H]2C=C[C@@H]1C=C2O | -28 ± 2 |
| C=C(C)C1=C[C@H]2C=C[C@@H]1C(O)=C2 | -27 ± 2 |
| C=C(C)C(=C)Oc1ccccc1 | -127 ± 2 |

* * *

C#CCO.Oc1ccccc1

| product | reaction energy (kJ/mol) |
|---|---|
| C=C(CO)C1C=CC=CC1=O | -86 ± 2 |
| O=C1C=CC=CC1/C=C/CO | -80 ± 2 |
| OCC1=C[C@H]2C=C[C@@H]1C=C2O | -21 ± 2 |
| OCC#CC1C=CCC(O)=C1 | 33 ± 2 |
| OCC#CC1(O)C=CCC=C1 | 58 ± 2 |
| C#CCOC1C=CC(O)=CC1 | 78 ± 2 |
| C#CCO[C@H]1C=CC=C[C@@H]1O | 90 ± 2 |

* * *

C#CF.Oc1ccccc1

| product | reaction energy (kJ/mol) |
|---|---|
| O[C@@]12C=C[C@@H](C=C1)C=C2F | -70 ± 3 |
| OC1=C[C@H]2C=C[C@@H]1C(F)=C2 | -82 ± 3 |
| C=C(F)Oc1ccccc1 | -206 ± 3 |
| F/C=C/Oc1ccccc1 | -171 ± 3 |

* * *

C#CCl.Oc1ccccc1

| product | reaction energy (kJ/mol) |
|---|---|
| C=C(Cl)C1C=CC=CC1=O | -109 ± 3 |
| O=C1C=CC=CC1/C=C/Cl | -103 ± 3 |
| O[C@@]12C=C[C@@H](C=C1)C(Cl)=C2 | -42 ± 3 |
| OC1=C[C@H]2C=C[C@@H]1C(Cl)=C2 | -52 ± 3 |
| OC1=C[C@H]2C=C[C@@H]1C=C2Cl | -54 ± 3 |
| C=C(Cl)Oc1ccccc1 | -153 ± 3 |
| OC1=CC(C#CCl)C=CC1 | 33 ± 3 |
| OC1=CCC=CC1C#CCl | 38 ± 3 |

* * *

C#C[Si](C)(C)C.Oc1ccccc1

| product | reaction energy (kJ/mol) |
|---|---|
| C=C(C1C=CC=CC1=O)[Si](C)(C)C | -38 ± 4 |
| C[Si](C)(C)C1=C[C@@H]2C=C[C@@]1(O)C=C2 | 11 ± 4 |
| C[Si](C)(C)/C=C/C1C=C=C(O)C=C1 | 193 ± 4 |

* * *

C#CCN.Oc1ccccc1

| product | reaction energy (kJ/mol) |
|---|---|
| C=C(CN)C1C=CC=CC1=O | -77 ± 3 |
| NC/C=C/C1C=CC=CC1=O | -71 ± 3 |
| NCC1=C[C@@]2(O)C=C[C@@H]1C=C2 | -13 ± 3 |
| NCC1=C[C@H]2C=C[C@@H]1C=C2O | -23 ± 3 |
| C=C(CN)Oc1ccccc1 | -130 ± 3 |
| NCC#CC1C=CCC=C1O | 37 ± 3 |
| C#CCN[C@@H]1C=C[C@@H](O)C=C1 | 92 ± 3 |
| C#CC(N)C1(O)C=CCC=C1 | 40 ± 3 |
| N/C=C/CC1C=CC=CC1=O | -95 ± 3 |

* * *

C#CC1CCC1.Oc1ccccc1

| product | reaction energy (kJ/mol) |
|---|---|
| C=C(C1CCC1)C1C=CC=CC1=O | -75 ± 2 |
| C=C(Oc1ccccc1)C1CCC1 | -126 ± 2 |
| O[C@H]1C=CC=C[C@@H]1C=C=C1CCC1 | 54 ± 2 |

* * *

C#CCC=C.Oc1ccccc1

| product | reaction energy (kJ/mol) |
|---|---|
| C=CCC(=C)C1C=CC=CC1=O | -78 ± 2 |
| C#CCCCC1C=CC=CC1=O | -30 ± 2 |
| C=CCC#CC1C=CCC=C1O | 38 ± 2 |

* * *

C#CC(N)=O.Oc1ccccc1

| product | reaction energy (kJ/mol) |
|---|---|
| NC(=O)C1=C[C@@H]2C=C[C@@]1(O)C=C2 | -48 ± 4 |
| NC(=O)/C=C/C1C=CC=CC1=O | -92 ± 4 |
| C=C(C(N)=O)C1C=CC=CC1=O | -103 ± 4 |
| C#C[C@](N)(O)[C@H]1C=CC=CC1=O | 82 ± 4 |
| NC(=O)C1=C[C@@]2(O)C=C[C@@H]1C=C2 | -36 ± 4 |
| NC(=O)C1=C[C@H]2C=C[C@@H]1C(O)=C2 | -45 ± 4 |
| NC(O)=C=Cc1ccccc1O | -41 ± 4 |
| C=C(Oc1ccccc1)C(N)=O | -145 ± 4 |
| NC1=C=C[C@H]2C=CC(O)=C[C@H]2O1 | 149 ± 4 |
| NC1=C=C[C@]2(O)C=CC=C[C@@H]2O1 | 164 ± 4 |

* * *

C#CB(O)O.Oc1ccccc1

| product | reaction energy (kJ/mol) |
|---|---|
| O=C1C=CC=CC1/C=C/B(O)O | -43 ± 4 |
| C=C(B(O)O)C1C=CC=CC1=O | -51 ± 4 |
| OB(O)C1=C[C@H]2C=C[C@@H]1C(O)=C2 | -3 ± 4 |

* * *

C#CCCO.Oc1ccccc1

| product | reaction energy (kJ/mol) |
|---|---|
| O=C1C=CC=CC1/C=C/CCO | -68 ± 2 |
| OCC=C=CC1C=CC(O)=CC1 | 50 ± 2 |